Lowest calculated barriers found (gas phase, no zero-point energy; relative to the pair in contact; products in contact; machine-learned potential, ±0.4 kcal/mol)

product, barrier, reaction energy (kcal/mol)

Reactions of C=CC1CS1.[BH4-]
B.C/C=C\C[S-]	22.2	+1.9
C=CC=C.[BH3-]S	25.4	-27.7